Computed reactions and their energies (gas phase, electronic energies; reactants and products apart; from a machine-learned potential, ±3 kJ/mol)

Reactions of CC(=O)CC(C)=C=O.N
  CC(=O)C/C(C)=C(/N)O   reaction energy -82 kJ/mol  (addition)
  CC(=C=O)CC(C)(N)O   reaction energy -30 kJ/mol  (addition)
  CC(C)=C=O.CC(N)=O   reaction energy -38 kJ/mol
  C.CC(=C=O)CC(N)=O   reaction energy -49 kJ/mol

---

Reactions of O=C=CCOC(F)(F)F.P
  O/C(P)=C/COC(F)(F)F   reaction energy -69 kJ/mol  (addition)
  O/C(P)=C\COC(F)(F)F   reaction energy -74 kJ/mol  (addition)
  O=C(P)CCOC(F)(F)F   reaction energy -113 kJ/mol  (addition)

---

Reactions of CC(C)C(=O)C(=O)S
  CC(C)C(=O)C(O)=S   reaction energy 7 kJ/mol  ([1,3] hydrogen shift)
  CC(C)=C(O)C(=O)S   reaction energy 25 kJ/mol  ([1,3] hydrogen shift)
  CC1CC(=O)C1=O.S   reaction energy 137 kJ/mol  (loss of hydrogen sulfide)

---

Reactions of C=[N+](C)[O-].COCC=C=O
  COC/C=C1\OCN(C)O1   reaction energy -90 kJ/mol  ([3+2] cycloaddition)
  COC/C=C1/OCN(C)O1   reaction energy -92 kJ/mol  ([3+2] cycloaddition)
  C=NC.COCC1OC1=O   reaction energy -106 kJ/mol
  COC(C=C=O)CN(C)O   reaction energy -97 kJ/mol  (addition)
  C=CC(=O)[N+](=C)[O-].COC   reaction energy -17 kJ/mol